Computed reactions and barriers (gas phase, electronic energies; products apart; from a machine-learned potential)

reactant: CN(S[CH2:1][N:2]=[NH:3])C(O)C1=CC1
product: CN(S[CH3:1])C(O)C1=CC1.[N:2]#[N:3]
bonds: broken C1-N2, N3-H4; formed C1-H4
barrier: 2.06 ± 0.09 eV
reaction energy: -2.35 ± 0.03 eV

reactant: C[N:1](SCN=N)[CH:2](C1=CC1)[OH:3]
product: C1=C([CH:2]=[O:3])C1.C[NH:1]SCN=N
bonds: broken N1-C2, O3-H4; formed N1-H4
barrier: 2.08 ± 0.03 eV
reaction energy: 0.57 ± 0.03 eV

reactant: CN(S[CH2:1]N=[NH:2])C(O)[C:3]1=[CH:4]C1
product: CN1S[CH:1]=N[NH:2][C:3]2(C[CH2:4]2)C1O
bonds: broken C1-H5; formed N2-C3, C4-H5
barrier: 2.17 ± 0.04 eV
reaction energy: -2.11 ± 0.03 eV

reactant: CN(S[CH2:1]N=[NH:2])C(O)C1=CC1
product: CN(S/[CH:1]=N\[NH2:2])C(O)C1=CC1
bonds: broken C1-H3; formed N2-H3
barrier: 2.86 ± 0.03 eV
reaction energy: -0.33 ± 0.03 eV